Isomers by computed energy, kcal/mol (gas phase, electronic energies; best shapes found; from a machine-learned potential)

| isomer | energy |
|---|---|
| CC1(C(=O)C(=O)F)CCSS1 | 0.0 |
| C[C@@]12CCO[C@@](F)(SS1)C2=O | 12.6 ± 0.8 |
| C[C@@H]1C(=O)[C@@]2(F)OC[C@@H]1SS2 | 15.1 ± 0.8 |
| C=C[C@]1(C)SS[C@@](O)(F)C1=O | 17.6 ± 0.8 |
| CC1(CC=O)SSC(F)=C1O | 28.3 ± 0.8 |
| C=COC1(F)SSC(C)=C1O | 33.9 ± 0.8 |

---

| isomer | energy |
|---|---|
| N/C(O)=N\C=S | 0.0 |
| OC1N=CNS1 | 21.7 ± 0.4 |
| OC1N=CSN1 | 22.1 ± 0.4 |
| NS/C=N\C=O | 23.0 ± 0.4 |
| N=[S+][CH-]/N=C\O | 42.6 ± 0.4 |

---

| isomer | energy |
|---|---|
| C=CCC=C=N | 0.0 |
| C=CC1=CCN1 | 5.7 ± 0.4 |
| C1=C2NCC2C1 | 41.1 ± 0.4 |

---

| isomer | energy |
|---|---|
| O=C/C=C\C=N\C(=O)C(F)=S | 0.0 |
| O=CCC=C=NC(=O)C(F)=S | 11.0 ± 0.8 |
| N#C[C@@H](SC(F)=C=O)[C@H]1CO1 | 28.8 ± 0.8 |
| O=C(N=C=CC1CO1)C(F)=S | 32.8 ± 0.8 |
| O=C(N=C=C=CCO)C(F)=S | 34.0 ± 0.8 |
| O/C(=N\C1=CC12CO2)C(F)=S | 57.9 ± 0.8 |

---

| isomer | energy |
|---|---|
| CC/C=C(CC)/C(C)=N/C | 0.0 |
| CC/C=C(CC)\C(C)=N\C | 3.3 ± 0.7 |
| CCC1=C(C)N(C)C1CC | 12.9 ± 0.7 |

---

| isomer | energy |
|---|---|
| C=C1C(=C)[C@@](C)(F)C[C@@H]1O | 0.0 |
| CC#CCC(C)(F)/C=C\O | 23.8 ± 0.7 |
| C=C1[C@@]2(C)[C@H](O)[C@H]2[C@@]1(C)F | 28.8 ± 0.7 |
| C=C=C(C)C(O)/C=C(/C)F | 30.0 ± 0.7 |

---

| isomer | energy |
|---|---|
| CC(=O)OCOC(C)=O | 0.0 |
| CC(=O)CC(=O)OCO | 9.4 ± 0.4 |
| CC1(C)OCOC(=O)O1 | 10.0 ± 0.4 |
| C[C@@]12OCO[C@@H](CO1)O2 | 27.2 ± 0.4 |
| C=C(O)OCOC(C)=O | 27.5 ± 0.4 |
| CC(=O)OC1(C)OCO1 | 27.7 ± 0.4 |
| C[C@]12OCO[C@](C)(O1)O2 | 34.7 ± 0.4 |

---

| isomer | energy |
|---|---|
| C[C@@H]1OC(C)(C)P2CO[C@@H]1O2 | 0.0 |
| C=C(C)P1CO[C@@H]([C@H](C)O)O1 | 7.2 ± 0.8 |
| CC1=COP(CO)C(C)(C)O1 | 8.8 ± 0.8 |
| C=CC1OCP(C(C)(C)O)O1 | 11.3 ± 0.8 |
| C[C@@H]1OC(C)(C)P=CO[C@@H]1O | 25.6 ± 0.8 |

---

| isomer | energy |
|---|---|
| COC(=O)COC(C)=O | 0.0 |
| COC1(C)OCC(=O)O1 | 9.9 ± 0.4 |
| COC1(O)COC(=O)C1 | 11.6 ± 0.4 |
| C=C(O)OCC(=O)OC | 27.9 ± 0.4 |
| CO/C(O)=C\OC(C)=O | 31.6 ± 0.4 |
| C=C1OCC(O)(OC)O1 | 33.6 ± 0.4 |
| COC1=COC(C)(O)O1 | 38.1 ± 0.4 |

---

| isomer | energy |
|---|---|
| CC(=N)C(C)C=N | 0.0 |
| CC1=NNCC1C | 4.8 ± 0.5 |
| C[C@@H]1CN=N[C@H]1C | 8.9 ± 0.5 |
| C=C(C)C(C)N=N | 27.2 ± 0.5 |
| CC1=[NH+][N-]CC1C | 31.1 ± 0.5 |
| CC1=C(C)[N-][NH2+]C1 | 45.0 ± 0.5 |